Loss of carbon monoxide, calculated barrier and reaction energy (gas phase, electronic energies; products apart; closed-shell steps only; from a machine-learned potential)

barrier, reaction energy in kcal/mol
CC/C(C)=C(/O)OC=O>>CCC(C)=C(O)O.[C-]#[O+]  63.7 ± 0.4  8.1 ± 0.4
O=CC1CC=C1N=O>>O=NC1=CCC1.[C-]#[O+]  46.2 ± 0.6  3.2 ± 2.1
CNCC1(OC=O)OCO1>>CNCC1(O)OCO1.[C-]#[O+]  59.7 ± 0.7  2.2 ± 0.7
CCCOC(=S)C=O>>CCCO[C]S.[C-]#[O+]  61.1 ± 0.6  41.2 ± 0.6